Calculated reactions (gas phase, no zero-point energy; relative to separate molecules; closed-shell steps only)

Reactions of C=C=C(C=O)CC(C)CN

| product | barrier (kcal/mol) |
|---|---|
| C#C/C(=C\O)CC(C)CN | 45.8 ± 0.7 |
| C=C[C@@]1(C=O)C[C@@H](C)CN1 | 57.0 ± 2.1 |
| C=C/C(C=O)=C\C(C)CN | 74.3 ± 0.8 |
| C=C=C(C=O)CCC.C=N | 104.7 ± 0.7 |


Reactions of COC(O)(CCl)S(C)=O

| product | barrier (kcal/mol) |
|---|---|
| COC(=O)CCl.CSO | 5.7 ± 0.6 |
| CO.CS(=O)C(=O)CCl | 48.0 ± 0.6 |
| COC(O)(CCl)OSC | 49.3 ± 0.7 |
| [CH2-][S+](O)C(O)(CCl)OC | 55.1 ± 0.6 |


Reactions of COC(O)(C[N+](=O)[O-])OC(C)=O

| product | barrier (kcal/mol) |
|---|---|
| C=[N+]([O-])O.COC(=O)OC(C)=O | 44.6 ± 0.8 |
| C=[N+]([O-])OC(C)=O.COC(=O)O | 52.8 ± 0.8 |
| COC(O)(/C=[N+](\[O-])O)OC(C)=O | 69.7 ± 0.8 |
| COC(O)(CON=O)OC(C)=O | 69.7 ± 0.8 |
| COC(O)(/C=[N+](/[O-])O)OC(C)=O | 71.0 ± 0.8 |
| C=[N+]([O-])OC.CC(=O)OC(=O)O | 84.0 ± 0.8 |


Reactions of CN(C)CC=S.CN(O)C1CN1

| product | barrier (kcal/mol) |
|---|---|
| CN(C)C[C@@H](S)CN(O)[C@H]1CN1 | 65.6 ± 0.8 |